Isomers, calculated energies in kcal/mol (gas phase, electronic energies; best shapes found; from a machine-learned potential)

| isomer | energy |
|---|---|
| C[C@@]12C[C@@H](OCC1=S)S[C@@H]2F | 0.0 |
| CC1(C(F)=S)CCOC=C1S | 9.0 ± 0.8 |
| CC1(C(F)=S)CCOCC1=S | 14.3 ± 0.8 |
| CCC(C)(C(F)=S)C(=S)C=O | 15.3 ± 0.8 |
| C=C(S)C(C)(CC=O)C(F)=S | 19.1 ± 0.8 |
| C[C@@]12CCOC=C1S[C@]2(F)S | 19.1 ± 0.8 |
| F[C@@]1(S)C[C@]12CCOCC2=S | 28.5 ± 0.8 |
| C=C(CCOCC=S)C(F)=S | 35.1 ± 0.8 |
| C/C(CCOC=C=S)=C(\F)S | 49.7 ± 0.8 |

| isomer | energy |
|---|---|
| C=C[C@@H]1[C@@H](C)CC(=C)N1O | 0.0 |
| C=C(CC(C)/C=C/C)N=O | 16.7 ± 0.7 |
| C=CC1C(C)C=C(C)[NH+]1[O-] | 18.7 ± 0.7 |
| C=C[C-]1C(C)CC(C)=[N+]1O | 27.3 ± 0.7 |

| isomer | energy |
|---|---|
| CCC1CC(=S)C=N1 | 0.0 |
| CCC1=NC=C(S)C1 | 0.4 ± 0.6 |
| CCC1C=C(S)C=N1 | 1.8 ± 0.6 |
| CCC1=[NH+]C=C([S-])C1 | 15.4 ± 0.6 |
| CC/C(C)=N/C=C=S | 23.7 ± 0.6 |
| CC/C=N/C=C1\CS1 | 28.0 ± 0.6 |
| CCC1CC(S)=C=N1 | 66.0 ± 2.1 |

| isomer | energy |
|---|---|
| NC(=O)C[S-] | 0.0 |
| N=C(O)C[S-] | 13.5 ± 0.3 |
| N=C([O-])CS | 14.2 ± 0.3 |
| N/C([O-])=C\S | 23.1 ± 0.3 |
| N/C(O)=C\[S-] | 26.4 ± 0.3 |

| isomer | energy |
|---|---|
| CC/C=C1/CC(C)=C1CC | 0.0 |
| C=C(C)C(=C=CCC)CC | 5.2 ± 0.4 |
| CCC(C1=CC1C)=C(C)C | 23.0 ± 0.4 |

| isomer | energy |
|---|---|
| CC1=C(F)C(=N)OC1 | 0.0 |
| C/C(CO)=C(/F)C#N | 9.4 ± 0.6 |
| C=C1COC(=N)C1F | 9.9 ± 0.6 |
| C=C1COC(N)=C1F | 13.4 ± 0.6 |
| C=C(CO)C(F)=C=N | 39.1 ± 0.6 |
| C=C(CO)C1(F)C=N1 | 44.0 ± 0.6 |

| isomer | energy |
|---|---|
| [C-]#[N+]C(N)CCO[SiH3] | 0.0 |
| NC1CCOC([SiH3])=N1 | 4.0 ± 0.6 |
| C=CC(N)NC(=O)[SiH3] | 5.1 ± 0.6 |
| C=CC(N)/N=C(\O)[SiH3] | 15.0 ± 0.6 |
| N=CCCOC(=N)[SiH3] | 16.1 ± 0.6 |
| [NH3+]C1[CH-]COC([SiH3])=N1 | 71.1 ± 0.6 |

| isomer | energy |
|---|---|
| [S-]COc1ccccc1 | 0.0 |
| S[CH-]Oc1ccccc1 | 41.2 ± 0.6 |
| [CH2-][S+]1C=CC=CC=C1[O-] | 63.6 ± 0.6 |

| isomer | energy |
|---|---|
| CN(COC(F)(F)F)[N+](=O)[O-] | 0.0 |
| C/N=[N+](\[O-])OCOC(F)(F)F | 12.0 ± 0.8 |
| CO/[N+]([O-])=N/COC(F)(F)F | 15.3 ± 0.8 |

| isomer | energy |
|---|---|
| CPC1=C(CN)CCC1 | 0.0 |
| C=C1CNCCC1PC | 5.3 ± 0.6 |
| C=CC(PC)C(=C)CN | 20.4 ± 0.6 |
| C=C(CN)C1(PC)CC1 | 22.9 ± 0.6 |
| C=C[C@@H](PC)[C@]1(C)CN1 | 27.6 ± 0.6 |